Computed reactant, transition state and product (electronic energies, gas phase; ±0.6 kcal/mol)

C/C=N\C1(O)CCS1 → C/C=N\C(=O)CCS

17
reactant, positions in Å
C -2.243 -0.023 0.258
C -1.592 -1.042 -0.627
N -0.394 -1.111 -1.050
C 0.557 -0.090 -0.670
O 0.248 1.133 -1.285
C 0.900 0.181 0.805
C 2.420 0.241 0.601
S 2.285 -0.648 -0.995
H -1.584 0.792 0.531
H -3.102 0.393 -0.270
H -2.626 -0.508 1.156
H -2.248 -1.840 -0.971
H 0.266 0.993 -2.236
H 0.621 -0.676 1.413
H 0.447 1.088 1.201
H 2.794 1.251 0.466
H 3.017 -0.289 1.335

17
transition state, 27.6 kcal/mol above the reactant
C -2.546 0.389 0.259
C -1.979 -0.852 -0.345
N -0.768 -1.037 -0.661
C 0.286 -0.213 -0.590
O 0.316 0.763 -1.462
C 1.105 -0.220 0.671
C 2.524 0.172 0.318
S 2.756 -0.575 -1.332
H -1.812 1.188 0.303
H -3.402 0.720 -0.329
H -2.912 0.169 1.262
H -2.658 -1.682 -0.522
H 1.307 0.799 -1.699
H 1.084 -1.235 1.062
H 0.592 0.436 1.393
H 2.648 1.255 0.287
H 3.227 -0.226 1.046

17
product, -18.0 kcal/mol relative to the reactant
C -2.585 0.590 0.445
C -2.177 -0.745 -0.091
N -1.029 -1.088 -0.512
C 0.038 -0.183 -0.565
O 0.119 0.678 -1.413
C 1.106 -0.439 0.471
C 2.407 0.278 0.166
S 3.286 -0.394 -1.270
H -1.763 1.299 0.450
H -3.388 0.994 -0.171
H -2.980 0.476 1.454
H -2.950 -1.510 -0.126
H 2.386 0.002 -2.177
H 1.255 -1.514 0.560
H 0.701 -0.095 1.430
H 2.239 1.340 0.014
H 3.098 0.159 0.998

Bond lengths, start to saddle to product (Å; atoms in order): C4–S8 1.85, 2.60, 3.33; O5–H13 0.96, 1.02, 2.48; S8–H13 2.88, 2.03, 1.34